[1,5] shift of a group: 10 computed examples (electronic energies, gas phase; closed-shell steps only; machine-learned potential)

(barrier, reaction energy; kJ/mol)
CC1=CN=C(C)C1O → CC1=CC(C)(O)N=C1: 193 ± 2, -18 ± 2
C=C=C(SS)/C(C)=C(/Cl)OC → C=C(C)/C(SS)=C(/C)C(=O)Cl: 200 ± 3, -174 ± 3
C#C/N=C1\CCOC=NC1=S → C#C/N=C1\CCS\C1=N/C=O: 280 ± 3, -70 ± 3
O[C@@H]1CC2=C(S)C=C[C@H]21 → C=C1C(S)=C[C@H]2[C@H](O)[C@@H]12: 170 ± 9, -32 ± 3
C=NC1(Cl)C=NC(C)=C1 → C=NC1N=C(C)C=C1Cl: 151 ± 3, -19 ± 3
C=C=C=C(CBr)SC → C=C(C#CCBr)SC: 191 ± 2, -20 ± 2
O=CC#CC1CC1 → C1=C=COCCC=1: 286 ± 8, 108 ± 1
CC1=NC(=O)[C@@H](C)[C@H]1C → C/C=C(C)\N=C1\OC1C: 320 ± 3, 221 ± 3
CO/C([O-])=C\C(=O)CS → CO/C(=C\C(=O)[O-])CS: 279 ± 3, 59 ± 3
C=NC1(Cl)C=NC(C)=C1 → C=NC1=CC(C)=NC1Cl: 105 ± 3, -26 ± 3